Calculated barriers for different R in [R]CO[SiH2]C (electronic energies, gas phase; products apart; closed-shell steps only; lowest routes found)

R = bromo: C[SiH2]OCBr → C[SiH3].O=CBr

| R | barrier (eV) | reaction energy (eV) |
|---|---|---|
| bromo | 3.21 ± 0.02 | 1.75 ± 0.02 |
| 4-methylphenyl | 3.21 ± 0.03 | 1.69 ± 0.03 |
| allyl | 3.36 ± 0.02 | 1.90 ± 0.02 |
| isopropenyl | 3.41 ± 0.02 | 1.71 ± 0.02 |
| H | 3.47 ± 0.01 | 2.09 ± 0.01 |